Calculated reactions (electronic energies, gas phase; relative to separate molecules; closed-shell steps only)

Start: CCC(C)(ON)ON
  C/C=C(\C)ON.NO   barrier 259 ± 2 kJ/mol
  CC(C)(CON)ON   barrier 442 ± 2 kJ/mol


Start: CC1=C(SS)CCC(C)O1
  CC1CCC2S(=S)C2(C)O1   barrier 191 ± 3 kJ/mol
  C=C1OC(C)CCC1=S.S   barrier 215 ± 3 kJ/mol
  C=CCCC(SS)C(C)=O   barrier 239 ± 3 kJ/mol
  C/C=C\CC(SS)C(C)=O   barrier 305 ± 3 kJ/mol


Start: NCCCNBr.O=C1COC/C1=[NH+]/S[O-]
  NCCCNBr.O=C1COC/C1=N/SO   barrier 30 ± 4 kJ/mol


Start: B/C(=C/O)COC
  BC(=C)C=O.CO   barrier 101 ± 2 kJ/mol
  BC(=C)CO.C=O   barrier 241 ± 2 kJ/mol


Start: C=C(CC)ON(C)O
  CCC(C)=O.CN=O   barrier 103 ± 3 kJ/mol
  C=NO.CCC(C)=O   barrier 105 ± 2 kJ/mol
  C=C(O)CC.CN=O   barrier 188 ± 2 kJ/mol
  C=NOC(=C)CC.O   barrier 224 ± 2 kJ/mol


Start: C=NCOCCl
  C=NC.O=CCl   barrier 180 ± 2 kJ/mol
  C=NCCl.C=O   barrier 183 ± 2 kJ/mol


Start: C=NC(=C)N=C.CC(C)/C=N\N
  C=N/C(C)=N\C/C(=N/N)C(C)C   barrier 252 ± 4 kJ/mol


Start: C/N=C(/P)C(F)F
  CNC(=P)C(F)F   barrier 171 ± 2 kJ/mol
  CN1PC1C(F)F   barrier 230 ± 9 kJ/mol
  C=NC(P)=C(F)F.[H][H]   barrier 302 ± 2 kJ/mol
  C=N/C(P)=C/F.F   barrier 308 ± 2 kJ/mol
  C/N=C1/PC1F.F   barrier 310 ± 2 kJ/mol
  C=N/C(P)=C\F.F   barrier 319 ± 3 kJ/mol
  CN=C=CF.FP   barrier 322 ± 2 kJ/mol